Computed reactions and barriers (electronic energies, gas phase; reactants and products apart; closed-shell steps only)

reactant: C1O[C:3](=[O:2])O1.O[C@H]1[C@H](F)[NH:1]1
product: O[C@H]1[C@H](F)[N:1]1[C:3]1([OH:2])OCO1
bonds: broken N1–H4; formed N1–C3, H4–O2
barrier: 186 ± 3 kJ/mol
reaction energy: 14 ± 3 kJ/mol

reactant: C1O[C:3](=[O:2])O1.F[C@@H]1N[C@H]1[OH:1]
product: F[C@@H]1N[C@H]1[O:1][C:3]1([OH:2])OCO1
bonds: broken O1–H4; formed O1–C3, H4–O2
barrier: 189 ± 3 kJ/mol
reaction energy: 13 ± 3 kJ/mol

reactant: CC(=O)C([CH3:3])=[O:4].O=C(F)[c:1]1scc[n:2]1
product: CC(=O)C(=[CH2:3])[O:4][C:1]1(C(=O)F)SC=C[NH:2]1
bonds: broken C3–H5; formed C1–O4, N2–H5
barrier: 151 ± 4 kJ/mol
reaction energy: 86 ± 4 kJ/mol

reactant: CC(=O)[C:3](C)=[O:4].O=C(F)[c:1]1nc[cH:2]s1
product: CC(=O)[C@:3]1(C)[C@@H:2]2C=N[C@@:1](C(=O)F)(S2)[O:4]1
bonds: formed C1–O4, C2–C3
barrier: 153 ± 4 kJ/mol
reaction energy: 50 ± 4 kJ/mol

reactant: CC(=O)[C:3](C)=[O:4].O=C(F)c1n[cH:1][cH:2]s1
product: CC(=O)[C@:3](C)([C@@H:1]1N=C(C(=O)F)S[C:2]1)[OH:4]
bonds: broken C2–H5; formed C1–C3, H5–O4
barrier: 305 ± 4 kJ/mol
reaction energy: 181 ± 4 kJ/mol

reactant: CC1(C)C[CH:2]([Cl:3])C=C[CH2:1]1
product: CC1(C)C[CH:2]=CC=[CH:1]1.[ClH:3]
bonds: broken C1–H4, C2–Cl3; formed Cl3–H4
barrier: 185 ± 3 kJ/mol
reaction energy: 73 ± 3 kJ/mol

reactant: CC1([CH3:1])CC(Cl)[CH:3]=[CH:2]C1
product: C[C@@]12C[C@@H](Cl)[C@@H:3]([CH2:1]1)[CH2:2]C2
bonds: broken C1–H4; formed C1–C3, C2–H4
barrier: 465 ± 3 kJ/mol
reaction energy: -34 ± 3 kJ/mol

reactant: F[SiH2]C1=[C:2]=C([OH:1])SCC1
product: F[SiH2]C1=[CH:2]C(=[O:1])SCC1
bonds: broken O1–H3; formed C2–H3
barrier: 88 ± 3 kJ/mol
reaction energy: -197 ± 3 kJ/mol

reactant: OC1=C=[C:1]([SiH2]F)[CH2:2][CH2:3][S:4]1
product: OC(C#[C:1][SiH2]F)=[S:4].[CH2:2]=[CH2:3]
bonds: broken C1–C2, C3–S4
barrier: 140 ± 3 kJ/mol
reaction energy: 43 ± 3 kJ/mol

reactant: O[C:1]1=C=C([SiH2]F)[CH2:2][CH2:3][S:4]1
product: O[C:1]#CC([SiH2]F)=[CH2:2].[CH2:3]=[S:4]
bonds: broken C1–S4, C2–C3
barrier: 194 ± 3 kJ/mol
reaction energy: 162 ± 3 kJ/mol

reactant: F[SiH2]C1=C=[C:2]([OH:1])[S:3]CC1
product: F[SiH2]C(=C=[C:2]=[O:1])CC[SH:3]
bonds: broken O1–H4, C2–S3; formed S3–H4
barrier: 198 ± 3 kJ/mol
reaction energy: -11 ± 3 kJ/mol

reactant: CC1[SiH2][PH:1][C:2]1=[C:3]=O
product: C[C@@H]1[SiH2][P:1]2[C@@H:2]1[C:3]2=O
bonds: broken P1–H4; formed P1–C3, C2–H4
barrier: 184 ± 2 kJ/mol
reaction energy: 20 ± 2 kJ/mol

reactant: CC1[SiH2:1]P[C:2]1=C=O
product: C[C@@H]1[SiH-:1]P[C@H:2]1C#[O+]
bonds: broken Si1–H3; formed C2–H3
barrier: 236 ± 2 kJ/mol
reaction energy: 190 ± 2 kJ/mol

reactant: CC1[SiH2][PH:1]C1=[C:2]=O
product: CC1[SiH2][P:1]=C1[CH:2]=O
bonds: broken P1–H3; formed C2–H3
barrier: 308 ± 9 kJ/mol
reaction energy: -12 ± 2 kJ/mol

reactant: C[CH:1]1C(=C=O)[PH:3][SiH2:2]1
product: C[CH2:1]C(=C=O)[P:3]=[SiH2:2]
bonds: broken C1–Si2, P3–H4; formed C1–H4
barrier: 317 ± 2 kJ/mol
reaction energy: 49 ± 2 kJ/mol

reactant: CO[C@H]1O[C@@H](Cl)[C@@H:2]([Cl:3])[CH2:1]1
product: CO[C@H]1O[C@@H](Cl)[CH:2]=[CH:1]1.[ClH:3]
bonds: broken C1–H4, C2–Cl3; formed Cl3–H4
barrier: 283 ± 3 kJ/mol
reaction energy: 71 ± 3 kJ/mol

reactant: C[O:1][C@@H:2]1C[C@H](Cl)[C@H:3](Cl)[O:4]1
product: C[O:1][C@@H:3](Cl)[C@@H](Cl)C[CH:2]=[O:4]
bonds: broken O1–C2, C3–O4; formed O1–C3
barrier: 337 ± 3 kJ/mol
reaction energy: 21 ± 3 kJ/mol

reactant: CC1(C)O[NH:1][CH2:2][CH:3]1C=[O:4]
product: CC(C)(O[N:1]=[CH2:2])/[CH:3]=C\[OH:4]
bonds: broken N1–H5, C2–C3; formed O4–H5
barrier: 169 ± 3 kJ/mol
reaction energy: 47 ± 3 kJ/mol

reactant: C[C:1]1([CH3:2])C(C=O)C[NH:4][O:3]1
product: C[C:1](C(C=O)C[NH:4][CH3:2])=[O:3]
bonds: broken C1–C2, O3–N4; formed C2–N4
barrier: 301 ± 9 kJ/mol
reaction energy: -114 ± 3 kJ/mol

reactant: CC1(C)ONC[CH:1]1C=[O:2]
product: CC1(C)ONC/[C:1]1=C/[OH:2]
bonds: broken C1–H3; formed O2–H3
barrier: 305 ± 3 kJ/mol
reaction energy: 32 ± 3 kJ/mol

reactant: CC([CH2:2][SiH2:1]Cl)=[O:3]
product: CC(=[CH2:2])[O:3][SiH2:1]Cl
bonds: broken Si1–C2; formed Si1–O3
barrier: 121 ± 2 kJ/mol
reaction energy: -44 ± 2 kJ/mol

reactant: CC([CH2:1][SiH2]Cl)=[O:2]
product: C/C(=[CH:1]/[SiH2]Cl)[OH:2]
bonds: broken C1–H3; formed O2–H3
barrier: 243 ± 2 kJ/mol
reaction energy: 36 ± 2 kJ/mol

reactant: CC([CH2:1][SiH2]Cl)=[O:2]
product: C/C(=[CH:1]\[SiH2]Cl)[OH:2]
bonds: broken C1–H3; formed O2–H3
barrier: 267 ± 2 kJ/mol
reaction energy: 36 ± 2 kJ/mol

reactant: Cl[SiH2]CC([CH3:1])=[O:2]
product: Cl[SiH2]CC(=[CH2:1])[OH:2]
bonds: broken C1–H3; formed O2–H3
barrier: 287 ± 2 kJ/mol
reaction energy: 52 ± 2 kJ/mol

reactant: C[CH:1]1[N:2]=C=C(O)[CH2:3][O:4]1
product: C[CH:1]=[O:4].OC(C#[N:2])=[CH2:3]
bonds: broken C1–N2, C3–O4
barrier: 43 ± 2 kJ/mol
reaction energy: -147 ± 2 kJ/mol

reactant: CC1N=[C:1]=C([OH:2])CO1
product: CC1N=[CH:1]C(=[O:2])CO1
bonds: broken O2–H3; formed C1–H3
barrier: 110 ± 2 kJ/mol
reaction energy: -215 ± 2 kJ/mol

reactant: C[CH:1]1N=C=[C:2](O)[CH2:3][O:4]1
product: C/[CH:1]=N\C#[C:2]O.[CH2:3]=[O:4]
bonds: broken C1–O4, C2–C3
barrier: 161 ± 3 kJ/mol
reaction energy: 78 ± 2 kJ/mol

reactant: CC(/C(Cl)=C(/C)[CH2:2]N)=[O:1]
product: CC(/C(Cl)=C(/C)[OH:1])=[CH:2]/N
bonds: broken C2–H3; formed O1–H3
barrier: 147 ± 3 kJ/mol
reaction energy: 4 ± 3 kJ/mol

reactant: CC(/C(Cl)=[C:2](/C)[CH2:3]N)=[O:1]
product: CC1=C(Cl)[C@@H:2](C)[C@@H:3](N)[O:1]1
bonds: broken C3–H4; formed O1–C3, C2–H4
barrier: 212 ± 3 kJ/mol
reaction energy: -22 ± 3 kJ/mol

reactant: CC(/C(Cl)=C(\CN)[CH3:2])=[O:1]
product: C/C(=C(\Cl)C(CN)=[CH2:2])[OH:1]
bonds: broken C2–H3; formed O1–H3
barrier: 263 ± 3 kJ/mol
reaction energy: 46 ± 3 kJ/mol

reactant: CC(=O)/[C:1](Cl)=[C:2](/C)C[NH2:3]
product: CC(=O)[C@H:1](Cl)[C@:2]1(C)C[NH:3]1
bonds: broken N3–H4; formed C1–H4, C2–N3
barrier: 264 ± 3 kJ/mol
reaction energy: 46 ± 3 kJ/mol

reactant: C/C(CN)=C(\Cl)C([CH3:1])=[O:2]
product: C/C(CN)=C(\Cl)C(=[CH2:1])[OH:2]
bonds: broken C1–H3; formed O2–H3
barrier: 284 ± 3 kJ/mol
reaction energy: 57 ± 3 kJ/mol

reactant: C/C(C[NH2:3])=C(\Cl)[C:2](=O)[CH3:1]
product: CC1=C(Cl)[C:2](=O)[NH:3]C1.[CH4:1]
bonds: broken C1–C2, N3–H4; formed C1–H4, C2–N3
barrier: 295 ± 3 kJ/mol
reaction energy: -53 ± 3 kJ/mol

reactant: C/[CH:2]=C1\OCCC1=[CH2:1]
product: C[CH:2]1C2=C(CCO2)[CH2:1]1
bonds: formed C1–C2
barrier: 239 ± 1 kJ/mol
reaction energy: 109 ± 1 kJ/mol

reactant: C(=C1/OCCC1=[CH2:1])/[CH3:2]
product: C(C1=C([CH3:1])CCO1)=[CH2:2]
bonds: broken C2–H3; formed C1–H3
barrier: 307 ± 1 kJ/mol
reaction energy: -7 ± 1 kJ/mol

reactant: C/C=[C:4]1/C(=[CH2:1])C[CH2:2][O:3]1
product: CC=[C:4]=C(C[CH:2]=[O:3])[CH3:1]
bonds: broken C2–H5, O3–C4; formed C1–H5
barrier: 390 ± 1 kJ/mol
reaction energy: 63 ± 1 kJ/mol

reactant: CCO[C@](C)(CC)[C@@H:1]([CH3:2])[Cl:3]
product: CCOC(C)(CC)[CH:1]=[CH2:2].[ClH:3]
bonds: broken C1–Cl3, C2–H4; formed Cl3–H4
barrier: 229 ± 3 kJ/mol
reaction energy: 80 ± 3 kJ/mol

reactant: CC[O:1][C@:2](CC)([C@@H](C)Cl)[CH3:3]
product: CC[C:2](C(C)Cl)=[CH2:3].CC[OH:1]
bonds: broken O1–C2, C3–H4; formed O1–H4
barrier: 275 ± 3 kJ/mol
reaction energy: 69 ± 3 kJ/mol

reactant: CCO[C@:1](C)([CH2:2]C)[C@@H:3](C)Cl
product: CCO/[C:1](C)=[CH:2]\C.C[CH2:3]Cl
bonds: broken C1–C3, C2–H4; formed C3–H4
barrier: 411 ± 3 kJ/mol
reaction energy: 88 ± 3 kJ/mol

reactant: CCO[C@@:1](CC)([CH3:2])[C@@H:3](C)Cl
product: CCO/[C:1](CC)=[C:3](\C)Cl.[CH4:2]
bonds: broken C1–C2, C3–H4; formed C2–H4
barrier: 490 ± 3 kJ/mol
reaction energy: 77 ± 3 kJ/mol